Computed reactions, easiest found (electronic energies, gas phase; products apart; from a machine-learned potential)

Reactant: CCCN(CN)C(=O)C=N
Product: C=N.CCC/N=C(/O)C=N
Reaction energy: 34 ± 1 kcal/mol
Barrier: 41 ± 1 kcal/mol

Reactant: CCCN(CN)C(=O)C=N
Product: CCCN1CNC(N)C1=O
Reaction energy: -13 ± 1 kcal/mol
Barrier: 48 ± 1 kcal/mol

Reactant: CCCN(CN)C(=O)C=N
Product: C=N.CCC/N=C(\O)C=N
Reaction energy: 33 ± 1 kcal/mol
Barrier: 53 ± 1 kcal/mol

Reactant: CCCN(CN)C(=O)C=N
Product: CC/C=[N+](CN)\C([O-])=C/N
Reaction energy: 38 ± 1 kcal/mol
Barrier: 53 ± 1 kcal/mol

Reactant: CCCN(CN)C(=O)C=N
Product: CC/C=[N+](CN)/C([O-])=C\N
Reaction energy: 40 ± 2 kcal/mol
Barrier: 53 ± 1 kcal/mol

Reactant: CCCN(CN)C(=O)C=N
Product: C=N.CCCNC(=O)C=N
Reaction energy: 16 ± 1 kcal/mol
Barrier: 62 ± 1 kcal/mol

Reactant: CCCN(CN)C(=O)C=N
Product: [CH]NC(=O)N(CN)CCC
Reaction energy: 37 ± 1 kcal/mol
Barrier: 79 ± 1 kcal/mol